Isomers by computed energy, eV (gas phase, no zero-point energy; best shapes found; ±0.02 eV)

| isomer | energy |
|---|---|
| FC1C=CNCC1 | 0.00 |
| C=C1NCCC1F | 0.24 |
| C#CC(F)CCN | 1.61 |
| NCCC=C=CF | 1.73 |